Calculated reactions, lowest barriers found (gas phase, electronic energies; reactants and products apart; closed-shell steps only)

From CNCC(C)CP

| product | reaction energy (kcal/mol) | barrier (kcal/mol) | kind |
|---|---|---|---|
| CC(C)CN(C)P | -4.5 ± 0.5 | 68.0 ± 0.5 |  |
| C=C(C)CP.CN | 15.4 ± 0.5 | 70.9 ± 0.5 | loss of methylamine |
| CPCC(C)CN | -10.7 ± 0.5 | 82.5 ± 2.1 |  |
| C=NC.CCCP | 18.5 ± 0.5 | 104.5 ± 0.5 |  |

From CN1C[B-]23C[O+]2C13

| product | reaction energy (kcal/mol) | barrier (kcal/mol) | kind |
|---|---|---|---|
| C=[B-]1C[N+](C)=CO1 | -62.3 ± 0.5 | 17.6 ± 0.6 |  |
| C[N+]1=C[BH-]2COC21 | -13.4 ± 0.5 | 26.7 ± 0.5 |  |
| COC1[B-]2=C[N+]21C | 25.7 ± 0.5 | 67.3 ± 0.5 |  |

From COC1(O)C=C(F)BN=C1N

| product | reaction energy (kcal/mol) | barrier (kcal/mol) | kind |
|---|---|---|---|
| COC1(O)C=C(F)BNC1=N | -11.1 ± 0.8 | 38.5 ± 0.8 | [1,3] hydrogen shift |
| CO.NC1=NBC(F)=CC1=O | 4.8 ± 0.8 | 38.7 ± 0.8 | loss of methanol |
| C=O.NC1=N[BH2-]C(F)=CC1=[OH+] | 39.2 ± 0.8 | 43.4 ± 0.8 | loss of formaldehyde |
| COC1([O-])C=C(F)BNC1=[NH2+] | 13.7 ± 0.8 | 46.6 ± 0.8 | [1,4] hydrogen shift |
| C=C(F)B/N=C(/N)C(=O)OC | -12.2 ± 0.8 | 65.5 ± 0.9 |  |
| CO[C@]12O[C@H]1[C@H](F)BN=C2N | 17.9 ± 0.8 | 70.5 ± 0.8 |  |
| COC1=C=C(F)BN=C1N.O | 53.0 ± 0.8 | 79.5 ± 0.8 | loss of water |

From BrC1CPC[SiH2]P1

| product | reaction energy (kcal/mol) | barrier (kcal/mol) | kind |
|---|---|---|---|
| Br.C1=P[SiH2]CPC1 | 21.4 ± 0.5 | 45.7 ± 0.5 | loss of hydrogen bromide |
| Br[PH]1=CCPC[SiH2]1 | 14.0 ± 0.5 | 46.6 ± 0.5 | [1,2] shift of a group |
| C=PCC(Br)P[SiH3] | 31.5 ± 0.5 | 67.5 ± 0.5 |  |
| P[SiH2]CP/C=C\Br | 22.8 ± 0.5 | 73.0 ± 2.1 |  |
| C=PC[SiH2]PCBr | 21.3 ± 0.5 | 89.6 ± 0.5 |  |
| CPC[SiH2]/P=C/Br | 21.3 ± 0.5 | 89.7 ± 0.5 |  |
| CPC[SiH2]/P=C\Br | 21.1 ± 0.5 | 94.7 ± 0.5 |  |

From C/C(=C\F)NC(C)(C)C

| product | reaction energy (kcal/mol) | barrier (kcal/mol) | kind |
|---|---|---|---|
| C=C(C)C.CC(=N)CF | 10.9 ± 0.6 | 51.5 ± 0.7 |  |
| C/C(CF)=N\C(C)(C)C | -3.5 ± 0.6 | 56.6 ± 0.6 | [1,3] hydrogen shift |
| C=C([CH-]F)[NH2+]C(C)(C)C | 55.4 ± 0.6 | 73.2 ± 0.6 | [1,3] hydrogen shift |
| C/C(F)=C\NC(C)(C)C | -3.3 ± 0.6 | 84.8 ± 0.7 |  |
| C.CC(C)=N/C(C)=C/F | 10.9 ± 0.6 | 98.2 ± 0.6 | loss of methane |

From C/C(S)=C1\CN1

| product | reaction energy (kcal/mol) | barrier (kcal/mol) | kind |
|---|---|---|---|
| C=C(N)C(C)=S | -32.1 ± 0.4 | 30.9 ± 2.1 |  |
| C[C@H]1S[C@@]12CN2 | -4.3 ± 0.4 | 46.8 ± 0.5 |  |
| CN=C=C(C)S | -11.7 ± 0.4 | 55.8 ± 0.4 |  |
| C[C@]1(S)[C@H]2CN21 | 5.3 ± 0.4 | 65.5 ± 0.5 |  |

From C=C(C)C1CCPO1

| product | reaction energy (kcal/mol) | barrier (kcal/mol) | kind |
|---|---|---|---|
| C=C(C)/C=C/CPO | 6.0 ± 0.6 | 71.2 ± 0.6 |  |
| C=C(C)C(O)CC=P | 29.5 ± 0.6 | 77.0 ± 0.6 |  |
| C=C(C)C(=O)CCP | 12.3 ± 0.6 | 84.2 ± 0.6 |  |
| C[C@H]1CP2CC[C@H]1O2 | -22.6 ± 0.6 | 94.2 ± 0.6 |  |

From C=C1NC(=C=O)S1.OCC1OCO1

| product | reaction energy (kcal/mol) | barrier (kcal/mol) | kind |
|---|---|---|---|
| C=C1N/C(=C(/O)OCC2OCO2)S1 | -24.1 ± 0.9 | 23.9 ± 0.9 | addition |